Computed activation energies (electronic energies, gas phase; relative to separate molecules; closed-shell steps only; machine-learned potential)

CCC1(P)CCNCC1
  C=NCCC(C)(P)CC   barrier 355 ± 9 kJ/mol
  CCNCCC(=P)CC   barrier 358 ± 3 kJ/mol
  CC.P=C1CCNCC1   barrier 361 ± 3 kJ/mol  (loss of ethane)
  C/C=C(\P)CCNCC   barrier 478 ± 3 kJ/mol

* * *

C/C=C(\O)NC.CC1(Cl)N=C1N
  CC1(Cl)NC1=N.CCC(=O)NC   barrier 24 ± 4 kJ/mol
  CNC(=O)[C@@H](C)[C@]1(N)N=C1C.Cl   barrier 71 ± 4 kJ/mol

* * *

C#CC1CC(N)=C1C
  C#C/C=C(\C)C(=C)N   barrier 131 ± 2 kJ/mol  (ring opening)
  C#C/C=C(/C)C(=C)N   barrier 156 ± 2 kJ/mol  (ring opening)
  C=C1[C@@H]2CC(=N)[C@]12C   barrier 268 ± 3 kJ/mol
  C#CC(C)C(C)=C=N   barrier 395 ± 2 kJ/mol

* * *

CC/C=C(\O)PC
  CCC/C(O)=P/C   barrier 233 ± 2 kJ/mol  ([1,3] hydrogen shift)
  CC[C@@H]1[C@H](O)P1C   barrier 236 ± 2 kJ/mol
  CCCC(=O)PC   barrier 256 ± 2 kJ/mol  ([1,3] hydrogen shift)
  CCC=C=PC.O   barrier 273 ± 2 kJ/mol  (loss of water)
  C.C=CC(=O)PC   barrier 273 ± 2 kJ/mol  (loss of methane)

* * *

CC1(S)C=NC1.O=C1C=CN=N1
  CC1(Sn2nccc2O)C=NC1   barrier 102 ± 4 kJ/mol  (addition)
  CC1(S[N+]2=NC([O-])=CC2)C=NC1   barrier 170 ± 9 kJ/mol  (addition)

* * *

N[C@@]12C[C@@H]1CCC2=S
  N[C@@]12C[C@@H]1CC=C2S   barrier 245 ± 2 kJ/mol
  N=C1CCCCC1=S   barrier 318 ± 9 kJ/mol
  NC1=CCCCC1=S   barrier 320 ± 2 kJ/mol

* * *

NC[C@@H](CF)N[C@@H](N)S
  NC[C@@H](CF)[NH2+][C@@H](N)[S-]   barrier 123 ± 3 kJ/mol  ([1,3] hydrogen shift)
  NC[C@@H](CF)N[C@@H]([NH3+])[S-]   barrier 123 ± 3 kJ/mol  ([1,3] hydrogen shift)
  N/C=N/C(CN)CF.S   barrier 218 ± 3 kJ/mol  (loss of hydrogen sulfide)
  N=CNC(CN)CF.S   barrier 223 ± 3 kJ/mol  (loss of hydrogen sulfide)
  C=C(CN)NC(N)S.F   barrier 274 ± 3 kJ/mol  (loss of hydrogen fluoride)

* * *

NCC(F)[SiH3].OC12CN(C1)C2
  NCC(F)[SiH2]OC12CN(C1)C2.[H][H]   barrier 176 ± 3 kJ/mol
  C=CN.OC1(CF)CN([SiH3])C1   barrier 269 ± 3 kJ/mol